Calculated reactions, lowest barriers found (gas phase, electronic energies; reactants and products apart)

Reactions of CC1=NC(=O)OS1.CN1NN1OC(=O)F
1. CN1N=N1.Cc1nc(=O)os1.O=C(O)F; barrier 14.4 ± 1.1 kcal/mol, reaction energy -25.3 ± 1.1 kcal/mol
2. CC1(OC(=O)F)NC(=O)OS1.CN1N=N1; barrier 14.4 ± 1.1 kcal/mol, reaction energy -30.6 ± 1.1 kcal/mol
Reactions of CC[C@@](C)(Cl)[C@@](C)(N)O
1. C/C=C(/C)C(C)(N)O.Cl; barrier 47.2 ± 0.6 kcal/mol, reaction energy 22.4 ± 0.6 kcal/mol
2. CCC(C)(Cl)C(C)=N.O; barrier 53.6 ± 0.6 kcal/mol, reaction energy 11.7 ± 0.6 kcal/mol
3. C=C(N)C(C)(Cl)CC.O; barrier 57.3 ± 0.6 kcal/mol, reaction energy 15.6 ± 0.6 kcal/mol
4. CC(N)=O.CCC(C)Cl; barrier 74.8 ± 0.6 kcal/mol, reaction energy -2.4 ± 0.6 kcal/mol
5. CC(=N)O.CCC(C)Cl; barrier 90.9 ± 0.6 kcal/mol, reaction energy 8.2 ± 0.6 kcal/mol
Reactions of CCOC1CP1.O=CC(=O)S
1. C=COCC.O=C(S)C1OP1; barrier 21.9 ± 0.8 kcal/mol, reaction energy -0.4 ± 0.8 kcal/mol
2. CCOC1CP1CO.O=C=S; barrier 42.6 ± 0.8 kcal/mol, reaction energy -22.4 ± 0.8 kcal/mol
3. CCOC1CP1O/C=C(\O)S; barrier 44.4 ± 2.1 kcal/mol, reaction energy -7.4 ± 0.8 kcal/mol
4. CCOC(CC(=O)C=O)PS; barrier 63.4 ± 0.8 kcal/mol, reaction energy -30.1 ± 0.8 kcal/mol
Reactions of C=C(F)C(C)(CN)N=C=O
1. C/C(CN)=C(/F)COC#N; barrier 44.6 ± 0.7 kcal/mol, reaction energy 29.7 ± 0.7 kcal/mol
2. C=C(F)C1(C)CNC(O)=N1; barrier 46.4 ± 0.7 kcal/mol, reaction energy -3.5 ± 0.7 kcal/mol
3. C/C(F)=C(/C)N=C=O.C=N; barrier 49.8 ± 0.7 kcal/mol, reaction energy 19.8 ± 0.7 kcal/mol
4. C/C(F)=C(\C)N=C=O.C=N; barrier 53.1 ± 0.7 kcal/mol, reaction energy 20.8 ± 0.7 kcal/mol
5. C=C(F)C(=C)CN.N#CO; barrier 62.0 ± 0.7 kcal/mol, reaction energy 42.3 ± 0.7 kcal/mol
6. C=C(F)C1(C)CNC(=O)N1; barrier 62.8 ± 0.7 kcal/mol, reaction energy -18.1 ± 0.7 kcal/mol
7. CC1(CN)N=C(O)C=C1F; barrier 82.0 ± 0.7 kcal/mol, reaction energy -2.5 ± 0.7 kcal/mol